Easiest reactions found, calculated (gas phase, electronic energies; relative to separate molecules; machine-learned potential, ±0.8 kcal/mol)

C/C(S)=C/CBr.C/C=C/CPC

| product | reaction energy (kcal/mol) | barrier (kcal/mol) |
|---|---|---|
| CP/C=C/[C@H](C)[C@](C)(S)CCBr | -16.8 | 37.4 |
| CP/C=C/[C@H](C)[C@@](C)(S)CCBr | -17.7 | 38.0 |